Easiest reactions found, calculated (electronic energies, gas phase; reactants and products apart; closed-shell steps only; machine-learned potential)

C#CC=C=C(N)CO

| product | barrier (eV) | reaction energy (eV) |
|---|---|---|
| C#C/C=C/C1(N)CO1 | 1.67 ± 0.02 | -0.23 ± 0.02 |
| C=C1C=C1C(=N)CO | 2.02 ± 0.03 | 0.12 ± 0.02 |
| C#CCC#CN.C=O | 2.17 ± 0.02 | 1.20 ± 0.02 |

---

COC(=O)OC(=O)F

| product | barrier (eV) | reaction energy (eV) |
|---|---|---|
| COC(=O)F.O=C=O | 2.81 ± 0.03 | -0.72 ± 0.02 |
| COC1(F)OC(=O)O1 | 3.69 ± 0.02 | 0.53 ± 0.02 |
| O[C@]1(F)O[C@]2(CO2)O1 | 4.36 ± 0.03 | 1.95 ± 0.02 |
| C=O.O=C(F)O[C]O | 4.81 ± 0.02 | 3.11 ± 0.02 |

---

BC(=C)O.CCCSCCl

| product | barrier (eV) | reaction energy (eV) |
|---|---|---|
| CCCSCCC(=[OH+])[BH2-]Cl | 0.81 ± 0.03 | -1.77 ± 0.03 |

---

C=C=C1OCC(C)CC1=C

| product | barrier (eV) | reaction energy (eV) |
|---|---|---|
| C=C1CC2=C1OCC(C)C2 | 1.47 ± 0.02 | -0.41 ± 0.02 |
| C#CC1=C(C)CC(C)CO1 | 1.90 ± 0.02 | -0.30 ± 0.02 |
| C=C=C(OCC=C)C(=C)C | 2.79 ± 0.02 | 0.74 ± 0.02 |
| C=C=C=C(C)CC(C)C=O | 2.93 ± 0.02 | 0.27 ± 0.02 |

---

C=C(OCCO)/C(=C/C)CC

| product | barrier (eV) | reaction energy (eV) |
|---|---|---|
| CCC1=C(OCCO)CC1C | 1.89 ± 0.02 | 0.24 ± 0.02 |
| C=C.CC=C=C(C)OCCO | 3.28 ± 0.02 | 1.77 ± 0.02 |
| C.C=CC(=C)C(=C)OCCO | 3.56 ± 0.09 | 0.82 ± 0.02 |

---

CCC(CC)=C1N=NC1OC

| product | barrier (eV) | reaction energy (eV) |
|---|---|---|
| CCC(=C=N/N=C/OC)CC | 1.41 ± 0.03 | -0.33 ± 0.03 |
| CCC(CC)C1=NN=C1OC | 3.45 ± 0.04 | 0.37 ± 0.03 |